Isomers by computed energy, kcal/mol (gas phase, no zero-point energy; best shapes found; ±0.7 kcal/mol)

isomer,energy
CC1(O)CCC=C1N=C=S,0.0
C[C@H]1C=C(N=C=S)[C@@]1(C)O,22.6
CC(=O)/C(=N/C=S)C1CC1,31.4
C[C@@]1(O)C2=CC[C@H]1SC=N2,40.8
C[C@@]1(O)/C(=N/C=S)[C@@H]2C[C@@H]21,45.6
C/C(O)=C/CC=C=NC=S,47.3

---

isomer,energy
CCC1=CC(=O)CS1,0.0
CC/C=C1/SCC1=O,21.4
CCC#CC(=O)CS,41.5
CCC#C/C(O)=C\S,48.6
CCC#CC1(O)CS1,52.0
CC=C=C=C(O)CS,57.3

---

isomer,energy
C/N=C(\C)CC(C)(C)CO,0.0
C=C(CN)CC(C)(C)CO,8.0
CC(C)(CO)CC1(C)CN1,13.4

---

isomer,energy
F[C@@]1(C#CBr)CCC[C@H]1CCl,0.0
C=C(CCl)C(=C=C(F)Br)CC,12.5
C=C(CCl)C(F)(C#CBr)CC,19.0